Computed barriers and reaction energies (gas phase, no zero-point energy; products apart; closed-shell steps only; from a machine-learned potential, ±1.5 kJ/mol)

C[C@@H](O)[C@H](CO)[O:1][CH2:2][OH:3]>>C[C@@H](O)[C@H](CO)[OH:1].[CH2:2]=[O:3]
broken O1–C2, O3–H4; formed O1–H4
barrier 209 kJ/mol, ΔE = +62 kJ/mol

C[C@@H:1]([OH:2])[C@H:3](CO)OCO>>C[CH:1]=[O:2].OCO[CH2:3]CO
broken C1–C3, O2–H4; formed C3–H4
barrier 427 kJ/mol, ΔE = +73 kJ/mol

---

C/C=C\[CH2:1][CH2:2][N:3](C)C>>C/C=C\[CH:1]=[CH2:2].C[NH:3]C
broken C1–H4, C2–N3; formed N3–H4
barrier 266 kJ/mol, ΔE = +68 kJ/mol